Calculated relative energies of isomers, eV (gas phase, electronic energies; best shapes found; ±0.03 eV)

isomer,energy
CC1=CC[C@@H]2N=CC[C@H]1O2,0.00
C/C=C(/C)C1C=CN=CO1,0.68
C\C=C(C)/C=C\C=N/C=O,0.77
C/C=C(/C)C1N=CC=CO1,0.86

---

isomer,energy
CC#CC1(CC)C=C(C)CO1,0.00
C/C=C1/[C@@H]2C(C)=CO[C@]12CC,0.17
CCC1=C=C(C)OCC(C)=C1,0.39

---

isomer,energy
CC(C)C1(C)OC=CC=P1,0.00
C=C/C=P/CC(C)C(C)=O,0.12
C[C@@H]1CP2C=CCO[C@@]12C,0.18
C=C(C)C1(C)OCCC=P1,0.43

---

isomer,energy
CC(F)C/C=C/C=N,0.00
CC(F)C/C=C\C=N,0.09
CC(F)CC=C=CN,0.83

---

isomer,energy
N[C@@H]1C[C@H]([C@@H](Cl)CO)CCS1,0.00
CS[C@H](N)C[C@H]1COC[C@@H]1Cl,0.66
C=C(C[C@@H](N)SC)[C@@H](Cl)CO,0.94
C=C([CH-][C@@H]([NH3+])SC)[C@@H](Cl)CO,3.06

---

isomer,energy
CC1=NCC=CC1O,0.00
C=NC(C)/C=C\C=O,0.71
C=N/C(C)=C/C=C/O,0.78
C=CC(C)(C=O)N=C,0.83
C=N[C@@]1(C)C=C[C@@H]1O,1.41
C[C@]12NC[C@H]1C=C2O,1.51
C=N[C@@]1(C)C[C@@H]2O[C@@H]21,1.94